Calculated reactions, lowest barriers found (electronic energies, gas phase; reactants and products apart; closed-shell steps only; from a machine-learned potential)

{"reactant": "C=NC(C)=S.OC(CCl)N=S", "reactions_kcal_mol": [{"product": "C=NC(=C)SSNC(O)CCl", "reaction_energy": -35.5, "barrier": 1.4, "error": 0.8, "type": "addition"}]}

---

{"reactant": "CON=C=CCl", "reactions_kcal_mol": [{"product": "C=O.N#CCCl", "reaction_energy": -47.6, "barrier": 21.1, "error": 0.5, "type": "loss of formaldehyde"}, {"product": "COC(Cl)C#N", "reaction_energy": -58.2, "barrier": 22.3, "error": 2.0, "type": "[1,3] shift of a group"}]}

---

{"reactant": "C=C1OCCP1C", "reactions_kcal_mol": [{"product": "C=CP(C)C(C)=O", "reaction_energy": 0.4, "barrier": 71.1, "error": 2.1}, {"product": "CC1=[O+][CH-]CP1C", "reaction_energy": 42.2, "barrier": 80.8, "error": 0.5, "type": "[1,4] hydrogen shift"}, {"product": "C#CP(C)CCO", "reaction_energy": 24.5, "barrier": 82.3, "error": 0.5}, {"product": "C=CP(C)CC=O", "reaction_energy": 3.2, "barrier": 96.9, "error": 0.6}]}

---

{"reactant": "B/C=C1\\CNCCN1OO", "reactions_kcal_mol": [{"product": "BC(O)C1=[N+]([O-])CCNC1", "reaction_energy": -44.6, "barrier": 15.2, "error": 2.1, "type": "[1,4] shift of a group"}]}

---

{"reactant": "C#COC(C)(C)NN(C)C=C", "reactions_kcal_mol": [{"product": "C=C=O.C=CN(C)NC(=C)C", "reaction_energy": -12.0, "barrier": 22.5, "error": 0.8, "type": "loss of ketene"}]}

---

{"reactant": "O=C1CCC(=C=S)S1", "reactions_kcal_mol": [{"product": "O=C1CCC(=S)C1=S", "reaction_energy": 6.0, "barrier": 55.6, "error": 0.6, "type": "[1,3] shift of a group"}, {"product": "O=C=CCC(S)=C=S", "reaction_energy": 29.3, "barrier": 64.8, "error": 0.6}, {"product": "O=C1CC=C(C=S)S1", "reaction_energy": -7.9, "barrier": 71.0, "error": 0.6, "type": "[1,3] hydrogen shift"}, {"product": "C=c1oc(=S)c(=C)s1", "reaction_energy": 9.8, "barrier": 76.4, "error": 2.1, "type": "[3,3] sigmatropic shift"}, {"product": "OC1=CCC(=C=S)S1", "reaction_energy": 20.5, "barrier": 77.0, "error": 0.6, "type": "[1,3] hydrogen shift"}, {"product": "O=C=CCC(=S)C=S", "reaction_energy": 24.3, "barrier": 81.6, "error": 2.1}, {"product": "S=C1CCC#CSO1", "reaction_energy": 63.2, "barrier": 83.5, "error": 2.1, "type": "[3,3] sigmatropic shift"}]}

---

{"reactant": "C1CN2CC1CS2", "reactions_kcal_mol": [{"product": "SCC1CC=NC1", "reaction_energy": -3.4, "barrier": 55.9, "error": 2.1}, {"product": "C1N[C@@H]2C[C@H]1CS2", "reaction_energy": -10.8, "barrier": 79.6, "error": 0.5}]}

---

{"reactant": "CC(F)C1(C)CCC1", "reactions_kcal_mol": [{"product": "C=CC1(C)CCC1.F", "reaction_energy": 17.6, "barrier": 59.5, "error": 0.6, "type": "loss of hydrogen fluoride"}, {"product": "C=C.C=C(C)C(C)F", "reaction_energy": 23.2, "barrier": 67.3, "error": 2.1, "type": "retro-[2+2] cycloaddition"}, {"product": "C[C@@H]1[C@H]2CC[C@@]12C.F", "reaction_energy": 23.7, "barrier": 80.7, "error": 0.6, "type": "loss of hydrogen fluoride"}, {"product": "C/C=C(\\C)CCCF", "reaction_energy": 0.1, "barrier": 86.3, "error": 0.6}]}